Computed reactions, easiest found (gas phase, electronic energies; products apart; machine-learned potential, ±0.6 kcal/mol)

Reactant: CO[SiH](C)OC(N)=O
Product: CO[SiH](C)OC(=N)O
Barrier: 52.7 kcal/mol
Reaction energy: 19.7 kcal/mol

Reactant: CO[SiH](C)OC(N)=O
Product: CO[SiH](C)O.N=C=O
Barrier: 57.3 kcal/mol
Reaction energy: 21.8 kcal/mol

Reactant: CO[SiH](C)OC(N)=O
Product: CO[Si](C)=O.NC=O
Barrier: 65.3 kcal/mol
Reaction energy: 39.2 kcal/mol

Reactant: CO[SiH](C)OC(N)=O
Product: C=O.C[SiH2]OC(N)=O
Barrier: 83.4 kcal/mol
Reaction energy: 53.7 kcal/mol

Reactant: CO[SiH](C)OC(N)=O
Product: C[Si@@H]1OC[C@@](N)(O)O1
Barrier: 84.6 kcal/mol
Reaction energy: 17.6 kcal/mol

* * *

Reactant: C/C=C(/N=C=O)N(C)C
Product: CC#CN(C)C.N=C=O
Barrier: 46.0 kcal/mol
Reaction energy: 34.3 kcal/mol